Loss of isocyanic acid: 12 computed examples (gas phase, no zero-point energy; products apart; closed-shell steps only; machine-learned potential, ±0.03 eV)

(reaction energy; eV)
NC(=O)COC(=O)OCCCO → COC(=O)OCCCO.N=C=O: 0.68
NC(=O)COC(=O)OCCl → COC(=O)OCCl.N=C=O: 0.69
C=C1CNC(=O)O1 → N=C=O.O=C1CC1: 1.90
NCOC(=O)OCC(N)=O → COC(=O)OCN.N=C=O: 0.69
NC(=O)COC(=O)OCC=O → COC(=O)OCC=O.N=C=O: 0.71
CC(CS)C(N)=O → CCCS.N=C=O: 0.78
COC(=O)OCC(N)=O → COC(=O)OC.N=C=O: 0.72
N#CCCOC(=O)OCC(N)=O → COC(=O)OCCC#N.N=C=O: 0.69
CC[C@@H](O)[C@@H](C)[C@@H](C)OC#N → C=C[C@H](C)[C@H](O)CC.N=C=O: -0.15
C#CCCOC(=O)OCC(N)=O → C#CCCOC(=O)OC.N=C=O: 0.71
CC(C)COC(=O)OCC(N)=O → COC(=O)OCC(C)C.N=C=O: 0.72
CC(C)(C)COC(=O)OCC(N)=O → COC(=O)OCC(C)(C)C.N=C=O: 0.72